[4+2] cycloaddition, calculated barrier and reaction energy (gas phase, no zero-point energy; relative to separate molecules; closed-shell steps only; ±0.04 eV)

barrier, reaction energy in eV
C=Cc1nosc1=O.CC1=C(C=S)C1 | C[C@]12CC1=CS[C@@H](c1nosc1=O)C2 | 0.39 | -1.84
Nc1ncoc1N.[C-]#[N+]/N=C/C=C | [C-]#[N+]/N=C/[C@H]1C[C@@H]2N=C(N)[C@@]1(N)O2 | 0.37 | -1.14
C#CC(=N)SBr.C#CC1=C(C)OO1 | CC1=C(C2=CNC(SBr)=C=C2)OO1 | 1.32 | -2.25
Cc1ncoc1C.O=NC1OC1=S | CC1=N[C@H]2ON([C@@H]3OC3=S)[C@]1(C)O2 | 0.21 | -0.74
C=CC(=O)S.O=C1C(=O)N2ON1O2 | O=C(S)C1COC2=C(O1)N1ON2O1 | 2.19 | 0.73
C=C(F)C#CC.COC(=S)ON | COC1(ON)SCC(F)=C=C1C | 1.76 | 0.12